Lowest calculated barriers found (electronic energies, gas phase; products apart; closed-shell steps only; ±0.03 eV)

product, barrier, reaction energy (eV)

**C/C(=N\[C@@H](N)S)[C@@H](C)O**
C/C(=N\[C@@H]([NH3+])[S-])[C@@H](C)O	1.26	0.76  ([1,3] hydrogen shift)

**C=C(N)/N=N\C**
C=N/N=C(\C)N	1.32	-1.09  ([1,5] hydrogen shift)

**CCOCC(C)C=C=N**
CCOCC(C)CC#N	2.03	-1.24
CCO[C@@H]1[C@@H](C)[C@H]1C=N	2.58	-0.02
C#CN.C/C=C/OCC	2.87	1.50
C#CN.C/C=C\OCC	2.89	1.55
C#CN.C=CCOCC	2.92	1.76
C.CCOC/C=C/C#N	3.59	-0.25  (loss of methane)
CCOC(C)CC=C=N	4.05	-0.06

**CCCC(O)CSN**
CCCC(O)C=S.N	2.54	0.39  (loss of ammonia)
CCC/C=C/SN.O	2.90	0.59  (loss of water)
CCC.NSCC=O	3.87	0.69
CCCC=O.CSN	3.93	0.68